Isomers, calculated energies in kJ/mol (gas phase, electronic energies; best shapes found; ±3 kJ/mol)

isomer,energy
CS(=O)(=O)CC(F)B(O)O,0
COB(O)C(F)CS(=O)O,79
CS(=O)(O)=CC(F)B(O)O,175
C=S(=O)(O)CC(F)B(O)O,200
CS1(=O)(OB(O)O)CC1F,231
CS1(=O)(O)CC(F)B(O)O1,253

---

isomer,energy
CC(F)CC#N,0
N#CCCCF,12
CC(C#N)CF,16
CC(F)C=C=N,110